Substituent effects on [R]CN=C=N with 1,3-butadiene (addition), computed (electronic energies, gas phase; relative to separate molecules; lowest routes found; machine-learned potential, ±0.7 kcal/mol)

R = phenoxy: C=CC=C.N=C=NCOc1ccccc1 → C=CCCN(C#N)COc1ccccc1

R,barrier / kcal/mol,reaction energy / kcal/mol
cyano,34.0,-19.5
phenoxy,36.2,-18.9
amino,36.7,-19.2
trifluoromethyl,38.5,-18.9
chloro,33.0,-21.3